Calculated reactions (gas phase, electronic energies; machine-learned potential, ±0.02 eV)

O=C(Cl)N1C=COO1

| product | barrier (eV) | kind |
|---|---|---|
| O=C(Cl)/N=C/C=[O+]\[O-] | 1.07 | ring opening |

* * *

C[C@H]1CC[C@@H]2N[C@H]1O2

| product | barrier (eV) | kind |
|---|---|---|
| CC(C=O)CCC=N | 1.50 |  |
| CC(C=N)CCC=O | 2.06 |  |